Computed reactions and barriers (gas phase, electronic energies; products apart)

N=C=N[CH:1]1C=C[C:2]1=O → N=C=N/[CH:1]=C/C=[C:2]=O (ring opening): broken C1-C2; barrier 103 ± 2 kJ/mol; ΔE -25 ± 2 kJ/mol

N=C=N[CH:1]1C=C[C:2]1=O → N=C=N/[CH:1]=C\C=[C:2]=O (ring opening): broken C1-C2; barrier 143 ± 2 kJ/mol; ΔE -32 ± 2 kJ/mol

O=C1[CH:3]([N:2]=C=[NH:1])C=[CH:4]1 → O=C1[CH:3]=C[CH:4]1[NH:1]C#[N:2] ([3,3] sigmatropic shift): broken N2-C3; formed N1-C4; barrier 159 ± 2 kJ/mol; ΔE -9 ± 2 kJ/mol

N=[C:1]=N[CH:2]1C=C[C:3]1=[O:4] → N=[C:1]1N=[C:2]2C=C[CH:3]2[O:4]1 (rearrangement): broken C2-H5; formed C1-O4, C3-H5; barrier 317 ± 3 kJ/mol; ΔE 65 ± 2 kJ/mol

* * *

C[CH2:1]/N=C(\C#[C:2]O)C1([SiH3])CS1 → C/[CH:1]=N/C(=C=[CH:2]O)C1([SiH3])CS1 ([1,5] hydrogen shift): broken C1-H3; formed C2-H3; barrier 153 ± 3 kJ/mol; ΔE -21 ± 3 kJ/mol

CC/N=C(\C#CO)[C:1]1([SiH3])[CH2:2][S:3]1 → CC/N=C(C#CO)/[C:1]([SiH3])=[CH:2]\[SH:3] (rearrangement): broken C1-S3, C2-H4; formed S3-H4; barrier 218 ± 9 kJ/mol; ΔE -1 ± 3 kJ/mol

C[CH2:1]/N=C(\C#CO)[C:2]1([SiH3])C[S:3]1 → C/[CH:1]=N/C(C#CO)=[C:2](\[SiH3])C[SH:3] (rearrangement): broken C1-H4, C2-S3; formed S3-H4; barrier 259 ± 3 kJ/mol; ΔE -2 ± 3 kJ/mol

CC/[N:1]=C(\C#C[OH:2])C1([SiH3])CS1 → CC[NH:1]C(=C=C=[O:2])C1([SiH3])CS1 ([1,5] hydrogen shift): broken O2-H3; formed N1-H3; barrier 261 ± 3 kJ/mol; ΔE -111 ± 3 kJ/mol

CC/[N:1]=C(\C#[C:2]O)C1([SiH3:3])CS1 → CC[N:1]1C(=C=[CH:2]O)C2(CS2)[SiH2:3]1 (rearrangement): broken Si3-H4; formed N1-Si3, C2-H4; barrier 273 ± 3 kJ/mol; ΔE -76 ± 3 kJ/mol

O[C:3]#C/C(=N\[CH2:2][CH3:1])C1([SiH3])CS1 → O[C:3](=C=C(N=[CH2:2])C1([SiH3])CS1)[CH3:1] ([1,5] shift of a group): broken C1-C2; formed C1-C3; barrier 287 ± 3 kJ/mol; ΔE -20 ± 3 kJ/mol

* * *

CCC(=[C:1](C)C)[C:2](C)(F)[Cl:3] → CC/C([C:1](C)(C)[Cl:3])=[C:2](/C)F ([1,3] shift of a group): broken C2-Cl3; formed C1-Cl3; barrier 165 ± 3 kJ/mol; ΔE 1 ± 3 kJ/mol

CCC(=C(C)C)[C:1](F)([CH3:2])[Cl:3] → CCC(=C(C)C)[C:1](F)=[CH2:2].[ClH:3] (loss of hydrogen chloride): broken C1-Cl3, C2-H4; formed Cl3-H4; barrier 171 ± 3 kJ/mol; ΔE 69 ± 3 kJ/mol

CC[C:1](=[C:2](C)C)[C:3](C)(F)[Cl:4] → CC[C@@:1]1([Cl:4])[C:2](C)(C)[C@:3]1(C)F (rearrangement): broken C3-Cl4; formed C1-Cl4, C2-C3; barrier 229 ± 3 kJ/mol; ΔE 34 ± 3 kJ/mol